Calculated reactions, lowest barriers found (gas phase, electronic energies; relative to separate molecules; from a machine-learned potential, ±0.8 kcal/mol)

reaction, reaction energy, barrier (kcal/mol)
C=CC=C=C=N.CC1(C=N)C=N1 >> C[C@@]1(C=N)[C@@H]2CC=CC(=C=N)N21  -56.6  22.0